[2+2] cycloaddition, calculated barrier and reaction energy (gas phase, no zero-point energy; relative to separate molecules; closed-shell steps only)

barrier, reaction energy in eV
C1=C[C@H]2N[C@H]2S1.O=C=C1CNN1>>O=C1[C@H]2S[C@@H]3N[C@@H]3[C@H]2[C@]12CNN2  1.10 ± 0.04  -1.50 ± 0.04
C1=C[C@H]2N[C@H]2S1.O=C=C1CNN1>>O=C1[C@@H]2[C@H]3N[C@H]3S[C@@H]2[C@@]12CNN2  0.39 ± 0.04  -1.62 ± 0.04
C=CC#CP.S=C=C=CCCl>>PC#CC1C/C(=C\CCl)C1=S  0.78 ± 0.04  -1.58 ± 0.03
C=CC(=C)NO.NC=C=O>>C=C[C@]1(NO)C[C@H](N)C1=O  1.88 ± 0.09  -1.07 ± 0.03
C=CC(Br)=C=O.N/C=C(\O)F>>C=C[C@]1(Br)C(=O)[C@](O)(F)[C@H]1N  0.39 ± 0.03  -1.20 ± 0.03
C#CC(Cl)CO.CC(=C=O)SS>>C[C@]1(SS)C(=O)C=C1[C@@H](Cl)CO  1.27 ± 0.04  -1.77 ± 0.04